Computed reactions, easiest found (electronic energies, gas phase; products apart; closed-shell steps only)

**N#CC/C=C\CC=O**

| product | reaction energy (kcal/mol) | barrier (kcal/mol) | kind |
|---|---|---|---|
| OC1CC=CC=C=N1 | 30 ± 1 | 44 ± 1 |  |
| O=CC/C=C\C1C=N1 | 42 ± 1 | 80 ± 2 |  |

* * *

**CP(C)/C=C/C(C=O)C(F)(F)F**

| product | reaction energy (kcal/mol) | barrier (kcal/mol) | kind |
|---|---|---|---|
| CP(C)C/C=C(\C=O)C(F)(F)F | -2 ± 1 | 60 ± 1 |  |
| CP(C)/C=C/C(=C/O)C(F)(F)F | 1 ± 1 | 66 ± 1 | [1,3] hydrogen shift |
| C=O.CP(C)C=C=CC(F)(F)F | 38 ± 1 | 89 ± 1 | loss of formaldehyde |